Isomers by computed energy, kcal/mol (gas phase, electronic energies; best shapes found; ±0.6 kcal/mol)

CS/C(C)=[NH+]\O < C[SH+]/C(C)=N\O < CS/C(C)=N\[OH2+]
0.0, 21.5, 27.7

CC(NO)=C1C=CC(=[NH2+])C=C1 < C/C(=N/O)C1C=CC(=[NH2+])C=C1 < C/C(=N/[OH2+])c1ccc(N)cc1
0.0, 17.6, 30.8